Lowest calculated barriers found (gas phase, no zero-point energy; products apart; closed-shell steps only; ±2 kJ/mol)

product, barrier, reaction energy (kJ/mol)

Start: BN(O)CN=C=O
BN1CN=C(O)O1	244	9
BN1CNC(=O)O1	277	-47
B/N=C\N=C=O.O	296	-91  (loss of water)
B/N=C/N=C=O.O	301	-42  (loss of water)
OC1=NCN(O)B1	307	-27